Partners for CC(C)(C)CO: lowest computed barriers found (gas phase, no zero-point energy; reactants and products apart; closed-shell steps only; from a machine-learned potential, ±0.6 kcal/mol)

N,N-dimethylvinylamine: C[NH+](C)[CH-]CCC(C)(C)CO, barrier 82 kcal/mol, ΔE 44 kcal/mol
hydroxyborane: CC(C)(C)C(O)BO.[H][H], barrier 48 kcal/mol, ΔE 4 kcal/mol
phosphine: CC(C)(C)COP.[H][H], barrier 67 kcal/mol, ΔE 4 kcal/mol
phosphaethene: CPOCC(C)(C)C, barrier 25 kcal/mol, ΔE -37 kcal/mol
methyl vinyl ether: COCCOCC(C)(C)C, barrier 63 kcal/mol, ΔE -11 kcal/mol
trimethylphosphine: C.CP(C)OCC(C)(C)C, barrier 73 kcal/mol, ΔE -12 kcal/mol